Computed activation energies (electronic energies, gas phase; relative to separate molecules; ±0.9 kcal/mol)

**C=NCC(=S)Cl.CN(C)/C=N/O**
→ C=N/C=C(/[S-])Cl.CN(C)/C=[NH+]/O: Ea = 11.4 kcal/mol  (hydrogen transfer between molecules)
→ C=NC[C@@H](Cl)S[C@H](N=O)N(C)C: Ea = 26.4 kcal/mol  (addition)
→ C=NCC(S)(Cl)O/N=C/N(C)C: Ea = 28.0 kcal/mol  (addition)
→ CN(C)/C=N/OCNCC(=S)Cl: Ea = 42.6 kcal/mol  (addition)